Partners for O=C1C=C(S)C(=O)N1: lowest calculated barriers found (electronic energies, gas phase; relative to separate molecules; machine-learned potential, ±0.8 kcal/mol)

| partner | products | barrier (kcal/mol) | reaction energy (kcal/mol) |
|---|---|---|---|
| 2-methoxybutadiene | C=C[C@@](C)(OC)[C@@H]1C(=O)NC(=O)C1=S | 16 | -13 |
| hydrogen chloride | O=C1C=C(S)C([O-])(Cl)[NH2+]1 | 30 | +27 |
| formic acid | O=C1N=C(OC(O)O)C=C1S | 24 | +16 |
| 1-methoxybutadiene | C=CCC(OC)SC1=CC(=O)NC1=O | 30 | -15 |
| hydrogen sulfide | O=C1NC(O)(S)C=C1S | 35 | +4 |
| hydrogen fluoride | O=C1C=C(S)C(O)(F)N1 | 37 | +5 |
| pyrrole | O=C1N=C(OC2C=CCN2)C=C1S | 33 | +25 |
| isoprene | CC1=CC[C@@]2(S)C(=O)NC(=O)[C@H]2C1 | 17 | -42 |